Loss of hydrogen chloride, calculated barrier and reaction energy (gas phase, electronic energies; products apart; closed-shell steps only; ±0.6 kcal/mol)

barrier, reaction energy in kcal/mol
C[C@@H]1[C@H](C#N)C[SiH2]N[C@H]1Cl>>C[C@H]1C=N[SiH2]C[C@H]1C#N.Cl  27.7  22.8
C/C(N)=C/C(Cl)(Br)CF>>CC(=N)/C=C(\Br)CF.Cl  19.7  16.4
CPC[C@@]1(Cl)C[C@H]1N>>CP/C=C1\CC1N.Cl  63.7  29.1
C=C1C[C@@H](Cl)[C@@H](O)[C@]1(O)Br>>C=C1CCC(=O)C1(O)Br.Cl  57.9  3.0
C/C(C(=O)Cl)=C1\CC1C>>CC(=C=O)C1=C(C)C1.Cl  53.4  40.8
CB(O)C(C)Cl>>CC(C)B=O.Cl  64.0  10.6